Computed barriers for different R in [R]C1CO1 with cyanomethanide (gas phase, electronic energies; relative to the pair in contact; lowest routes found; ±3 kJ/mol)

R = methoxymethyl: COCC1CO1.[CH2-]C#N → COCC(C[O-])CC#N

R,barrier / kJ/mol,reaction energy / kJ/mol
H,46,-159
methoxymethyl,67,-141
chloromethyl,67,-147
allyl,68,-142
trifluoromethoxy,79,-155